Isomers by computed energy, kJ/mol (electronic energies, gas phase; best shapes found; ±3 kJ/mol)

| isomer | energy |
|---|---|
| C=C/C(C#CC#N)=C\C | 0 |
| C=CC1(C#CC#N)CC1 | 52 |
| C=C[C@@]12C[C@@H]1C2=C=C=N | 230 |
| C=C1C(=C=C=N)C12CC2 | 281 |

| isomer | energy |
|---|---|
| C=C(C=S)CCC(N)=O | 0 |
| C=C1CCC(N)OC1=S | 29 |
| C=C(CCC=N)C(=O)S | 51 |

| isomer | energy |
|---|---|
| C=C/C(=C\C)OCBr | 0 |
| CC1CC=C1OCBr | 23 |
| C[C@@]12C[C@@H]1[C@H]2OCBr | 99 |

| isomer | energy |
|---|---|
| Fc1ccco1 | 0 |
| C=C=C(F)C=O | 133 |
| O=CCC#CF | 199 |
| O/C=C/C#CF | 217 |
| FC1=C=CCO1 | 243 |

| isomer | energy |
|---|---|
| CC1=C(CN)CC(C)C1=O | 0 |
| C=C(CN)/C(C)=C/C(C)=O | 100 |
| C=C(CN)/C(C)=C1/OC1C | 220 |

| isomer | energy |
|---|---|
| CCC1(C)NCCO1 | 0 |
| CC[C@@]1(C)OC[C@@H]1N | 61 |
| C/C=C(/C)OCCN | 66 |

| isomer | energy |
|---|---|
| CC(F)(C=O)CN | 0 |
| C[C@@H]1CON[C@@H]1F | 136 |
| CC1(F)CNOC1 | 138 |

| isomer | energy |
|---|---|
| CNOC(C)(C#N)OCF | 0 |
| CN1OC(C)(OCF)C1=N | 25 |
| CNO[C@@]1(C)[C]N[C@H](F)O1 | 93 |

| isomer | energy |
|---|---|
| CC(=O)[C@@]1(C)C[C@H](N)O1 | 0 |
| C=C(O)C(C)(C)OC=N | 25 |
| C=C(O)C(C)(O)CC=N | 28 |
| C=C(O)[C@@]1(C)C[C@H](N)O1 | 41 |

| isomer | energy |
|---|---|
| CON1CC=C(O)C1 | 0 |
| CON(C)CC=C=O | 32 |
| C[N+]1([O-])CC=C(O)C1 | 34 |